Loss of hydrogen fluoride: 10 computed examples (gas phase, electronic energies; closed-shell steps only)

(barrier; kcal/mol)
C/C(N)=C(/CF)C(C)C | C=C(C(C)=N)C(C)C.F | 25.2 ± 0.6
CCC(=C/O)/C(Br)=C(/N)F | CC/C(=C/O)C(Br)=C=N.F | 63.2 ± 0.7
CCC(F)(Cl)C(=O)F | F.O=C1CCC1(F)Cl | 84.1 ± 0.6
CCC(F)(Cl)C(=O)F | C/C=C(/Cl)C(=O)F.F | 68.8 ± 0.6
N=C=C(CCl)N(O)F | F.N=C=C(CCl)N=O | 16.9 ± 0.6
C[C@](F)(CO[C@@](N)(F)Cl)N=S | CC(F)(COC(=N)Cl)N=S.F | 43.6 ± 2.1
CC(C)C/C(F)=C/N | CC(C)C=C=CN.F | 68.7 ± 0.6
CC(F)(CO)CCl | CC1(CCl)CO1.F | 64.9 ± 0.5
COC(CF)CNN | C=C(CNN)OC.F | 69.4 ± 0.6
C[C@H]1O[C@@](C)(F)[C@H]1O | C=C1O[C@H](C)[C@@H]1O.F | 40.3 ± 0.6